Calculated reaction energies (gas phase, no zero-point energy; products apart; closed-shell steps only; machine-learned potential, ±0.5 kcal/mol)

From COCPC

| product | reaction energy (kcal/mol) |
|---|---|
| C=PC.CO | +15 |
| CO/C=P/C.[H][H] | +29 |